Calculated reaction energies (gas phase, electronic energies; machine-learned potential)

reaction, reaction energy (kcal/mol)
O[C@@]12C=C[C@@H](C1)C2 >> OC1=C[C@H]2C[C@H]2C1  -18.8 ± 0.3
O[C@@]12C=C[C@@H](C1)C2 >> CC1C=CC(=O)C1  -41.9 ± 0.3
O[C@@]12C=C[C@@H](C1)C2 >> C=CC1CC(=O)C1  -15.7 ± 0.3
O=CC(=O)CC1=NC=CCO1 >> C=C/C=N\C(=O)CC(=O)C=O  1.5 ± 0.8
O=CC(=O)CC1=NC=CCO1 >> O=C1C=C2OCC=CN2C1O  -11.6 ± 0.8
O=CC(=O)CC1=NC=CCO1 >> O=CC(=O)CC1N=CC=CO1  3.6 ± 0.8
O=CC(=O)CC1=NC=CCO1 >> O=CC(=O)/C=C1/NC=CCO1  2.5 ± 0.8
O=CC(=O)CC1=NC=CCO1 >> O=CC(=O)C[C@]12N=CC[C@H]1O2  13.1 ± 0.8
O=CC(=O)CC1=NC=CCO1 >> O=CC(=O)CC1=N[C]CCO1  55.9 ± 0.8